Easiest reactions found, calculated (gas phase, no zero-point energy; products apart; closed-shell steps only; from a machine-learned potential)

**CCO[C@@H](C)[C@H]1C(N)=C[C@H]1C**

| product | barrier (eV) | reaction energy (eV) | kind |
|---|---|---|---|
| C/C=C\C(N)=C\C(C)OCC | 1.65 ± 0.03 | -0.33 ± 0.03 | ring opening |
| CCO[C@@H](C)C[C@H](C)C=C=N | 4.03 ± 0.03 | 0.12 ± 0.03 |  |

* * *

**CC(C)=NC=C=C=C=S**

| product | barrier (eV) | reaction energy (eV) | kind |
|---|---|---|---|
| C=C(C)/N=C\C=C=C=S | 1.36 ± 0.03 | -0.12 ± 0.03 | [1,5] hydrogen shift |
| CC1(C)N=CC#CC1=S | 1.42 ± 0.09 | 0.61 ± 0.03 | ring closure (ring of 6) |

* * *

**C[C@@H](C(N)=O)[C@@H](N)O**

| product | barrier (eV) | reaction energy (eV) | kind |
|---|---|---|---|
| CC(C=O)C(N)=O.N | 1.65 ± 0.02 | 0.55 ± 0.02 | loss of ammonia |
| C/C=C(\N)O.NC=O | 1.67 ± 0.02 | 1.17 ± 0.02 |  |
| C[C@@H](C(=N)O)[C@@H](N)O | 2.09 ± 0.02 | 0.57 ± 0.02 | [1,3] hydrogen shift |
| C[C@@H]1[C@@H](N)O[C@]1(N)O | 2.14 ± 0.02 | 1.02 ± 0.02 |  |
| CC(C=N)C(N)=O.O | 2.56 ± 0.02 | 0.63 ± 0.02 | loss of water |
| C[C@@H]1[C@H](O)N[C@@]1(N)O | 2.68 ± 0.02 | 1.18 ± 0.02 |  |
| C/C(=C\N)C(N)=O.O | 2.72 ± 0.03 | 0.53 ± 0.02 | loss of water |

* * *

**C[C@@]12NN[C@@H](C(=O)O1)[C@@H]2F**

| product | barrier (eV) | reaction energy (eV) | kind |
|---|---|---|---|
| CC1=C(F)C(C(=O)O)NN1 | 1.86 ± 0.03 | 0.33 ± 0.03 |  |
| CC1=NN[C@@H](C(=O)O)[C@@H]1F | 1.89 ± 0.03 | -0.43 ± 0.03 |  |
| CC(=O)[C@@H](F)[C@H](C=O)N=N | 3.37 ± 0.04 | 1.12 ± 0.03 |  |
| C[C@@]12N[NH2+]C(=C([O-])O1)[C@@H]2F | 3.39 ± 0.03 | 2.25 ± 0.03 | [1,2] hydrogen shift |
| C=C1OC(=O)[C@H](NN)[C@@H]1F | 3.44 ± 0.03 | 0.58 ± 0.03 |  |
| C[C@]1(O)NN=C[C@@H]1F.[C-]#[O+] | 3.73 ± 0.03 | 0.54 ± 0.03 | loss of carbon monoxide |
| C=C1NNC(CF)C(=O)O1 | 4.05 ± 0.03 | 0.68 ± 0.03 |  |
| CC1=N[NH+]2[CH-]C2C(=O)O1.F | 4.19 ± 0.03 | 3.16 ± 0.03 | loss of hydrogen fluoride |
| C[C@]12O[C@@]3(O)[C@H](NN31)[C@@H]2F | 4.38 ± 0.03 | 2.10 ± 0.03 |  |

* * *

**CCC(N)(S)S**

| product | barrier (eV) | reaction energy (eV) | kind |
|---|---|---|---|
| CCC([NH3+])([S-])S | 1.32 ± 0.02 | 0.80 ± 0.02 | [1,3] hydrogen shift |
| CCC(N)=S.S | 1.36 ± 0.02 | 0.02 ± 0.02 | loss of hydrogen sulfide |
| CCC(=N)S.S | 1.65 ± 0.02 | 0.49 ± 0.02 | loss of hydrogen sulfide |
| CC.NC(=S)S | 3.29 ± 0.02 | 0.11 ± 0.02 | loss of ethane |
| CC(N)(S)CS | 3.61 ± 0.02 | -0.10 ± 0.02 |  |

* * *

**C[C@@H]1CO[C@@](C)(Br)C1**

| product | barrier (eV) | reaction energy (eV) | kind |
|---|---|---|---|
| Br.C=C1CC(C)CO1 | 1.20 ± 0.02 | 1.01 ± 0.03 | loss of hydrogen bromide |
| CC(=O)CC(C)CBr | 2.57 ± 0.03 | -0.02 ± 0.02 |  |
| C[C@@H]1CO[C@@H](CBr)C1 | 2.64 ± 0.03 | 0.31 ± 0.02 |  |
| C=C(Br)CC(C)CO | 3.26 ± 0.02 | 0.81 ± 0.02 |  |
| C/C(Br)=C\C(C)CO | 4.06 ± 0.02 | 0.79 ± 0.02 |  |